Retro-[2+2] cycloaddition, calculated (gas phase, no zero-point energy; products apart; closed-shell steps only)

barrier, reaction energy in kJ/mol
COC(=O)C1CCC1 → C=C.C=CC(=O)OC: 257 ± 8, 93 ± 1
COC(=O)[C@H]1CC[C@H]1CCO → C=CC(=O)OC.C=CCCO: 258 ± 9, 88 ± 2
C[Si](C)(C)C1CCC1 → C=C.C=C[Si](C)(C)C: 264 ± 9, 86 ± 2
COC(=O)[C@H]1CC[C@@H]1CO → C=CC(=O)OC.C=CCO: 264 ± 9, 103 ± 2
OCC[C@H]1CC[C@@H]1[SiH3] → C=CCCO.C=C[SiH3]: 265 ± 9, 84 ± 2
C[C@H]1CC[C@H]1C(C)(C)C → C=CC.C=CC(C)(C)C: 270 ± 9, 77 ± 2
CS(=O)(=O)[C@H]1CC[C@H]1C1CC1 → C=CC1CC1.C=CS(C)(=O)=O: 274 ± 9, 107 ± 3
COC[C@H]1CC[C@H]1[N+](=O)[O-] → C=CCOC.C=C[N+](=O)[O-]: 279 ± 9, 116 ± 3
c1ccc(CC2CCC2)cc1 → C=C.C=CCc1ccccc1: 286 ± 9, 96 ± 2
C[C@H]1CC[C@H]1CC#N → C/C=C\CC#N.C=C: 291 ± 9, 102 ± 2
C1CC(C2CCC2)C1 → C=C.C=CC1CCC1: 292 ± 8, 92 ± 1
ClC[C@H]1CC[C@@H]1Cc1ccccc1 → C=C.ClC/C=C/Cc1ccccc1: 292 ± 9, 101 ± 4
CS(=O)(=O)C1CCC1 → C=C.C=CS(C)(=O)=O: 295 ± 9, 113 ± 2
OC[C@H]1CC[C@@H]1c1ccc(Cl)cc1 → C=C.OC/C=C/c1ccc(Cl)cc1: 297 ± 9, 89 ± 4
NC[C@H]1CC[C@@H]1C(F)(F)F → C=C.NC/C=C/C(F)(F)F: 298 ± 9, 113 ± 3